Calculated reactions, lowest barriers found (gas phase, no zero-point energy; reactants and products apart; closed-shell steps only)

{
 "reactant": "C/C(Cl)=N\\C(S)=C\\O",
 "reactions_ev": [
  {
   "product": "C=C(Cl)/N=C(/S)CO",
   "barrier": 1.8,
   "reaction_energy": 0.31,
   "error": 0.02,
   "type": "[1,5] hydrogen shift"
  }
 ]
}

* * *

{
 "reactant": "C=C(C)/C=C(\\F)OC",
 "reactions_ev": [
  {
   "product": "COC1(F)C=C(C)C1",
   "barrier": 2.0,
   "reaction_energy": 0.19,
   "error": 0.02,
   "type": "ring closure (ring of 4)"
  },
  {
   "product": "CC(C)=CC1(F)CO1",
   "barrier": 3.24,
   "reaction_energy": 0.16,
   "error": 0.02
  }
 ]
}

* * *

{
 "reactant": "CCC1(N)CSO1",
 "reactions_ev": [
  {
   "product": "C=S.CCC(N)=O",
   "barrier": 1.72,
   "reaction_energy": -0.51,
   "error": 0.02,
   "type": "retro-[2+2] cycloaddition"
  }
 ]
}

* * *

{
 "reactant": "C#COP1CC1(N)O",
 "reactions_ev": [
  {
   "product": "C=[C-]/[O+]=P\\CC(N)=O",
   "barrier": 0.87,
   "reaction_energy": -0.03,
   "error": 0.09
  },
  {
   "product": "C#COPCC(N)=O",
   "barrier": 0.99,
   "reaction_energy": -1.11,
   "error": 0.03
  },
  {
   "product": "C=C=O.NC1(O)C=P1",
   "barrier": 1.6,
   "reaction_energy": 0.35,
   "error": 0.03,
   "type": "loss of ketene"
  },
  {
   "product": "NC1(O)CP1C=C=O",
   "barrier": 1.95,
   "reaction_energy": -1.33,
   "error": 0.03,
   "type": "[1,3] shift of a group"
  },
  {
   "product": "C#COP1CC1=O.N",
   "barrier": 1.99,
   "reaction_energy": 1.08,
   "error": 0.02,
   "type": "loss of ammonia"
  }
 ]
}

* * *

{
 "reactant": "C[C@@H]1C[C@H](N)[C@H]1CN",
 "reactions_ev": [
  {
   "product": "CC(C)/C(=C/N)CN",
   "barrier": 3.2,
   "reaction_energy": -0.28,
   "error": 0.02
  }
 ]
}

* * *

{
 "reactant": "CC1=C(Cl)C(=S)CO1",
 "reactions_ev": [
  {
   "product": "CC(=O)/C(Cl)=C1\\CS1",
   "barrier": 1.36,
   "reaction_energy": 0.66,
   "error": 0.03,
   "type": "[1,5] shift of a group"
  },
  {
   "product": "Cc1occ(S)c1Cl",
   "barrier": 2.53,
   "reaction_energy": -0.01,
   "error": 0.02,
   "type": "[1,3] hydrogen shift"
  },
  {
   "product": "CC1=[O+]C=C([S-])C1Cl",
   "barrier": 2.97,
   "reaction_energy": 1.77,
   "error": 0.09
  },
  {
   "product": "C=C1OCC(S)=C1Cl",
   "barrier": 3.48,
   "reaction_energy": 0.43,
   "error": 0.03,
   "type": "[1,5] hydrogen shift"
  },
  {
   "product": "C=C1[OH+]CC([S-])=C1Cl",
   "barrier": 3.67,
   "reaction_energy": 2.65,
   "error": 0.02,
   "type": "[1,3] hydrogen shift"
  }
 ]
}

* * *

{
 "reactant": "NOC1=CCP1.O=CC1CO1",
 "reactions_ev": [
  {
   "product": "NO[C@@]1([C@H](O)[C@H]2CO2)C=CP1",
   "barrier": 1.21,
   "reaction_energy": -0.57,
   "error": 0.03,
   "type": "addition"
  },
  {
   "product": "NO[C@@]1([C@H](O)[C@@H]2CO2)C=CP1",
   "barrier": 1.4,
   "reaction_energy": -0.55,
   "error": 0.03,
   "type": "addition"
  },
  {
   "product": "NO[C@@]1(OC[C@H]2CO2)C=CP1",
   "barrier": 1.63,
   "reaction_energy": -0.25,
   "error": 0.03,
   "type": "addition"
  }
 ]
}

* * *

{
 "reactant": "CCC(C)CNC",
 "reactions_ev": [
  {
   "product": "C=C(C)CC.CN",
   "barrier": 3.12,
   "reaction_energy": 0.66,
   "error": 0.02,
   "type": "loss of methylamine"
  },
  {
   "product": "C/C=C\\C.CNC",
   "barrier": 3.65,
   "reaction_energy": 1.03,
   "error": 0.09,
   "type": "loss of dimethylamine"
  }
 ]
}

* * *

{
 "reactant": "C/C(N)=C\\C(=O)NC=O",
 "reactions_ev": [
  {
   "product": "C/C(N)=C\\C(O)=N/C=O",
   "barrier": 1.66,
   "reaction_energy": 0.4,
   "error": 0.03,
   "type": "[1,3] hydrogen shift"
  },
  {
   "product": "C/C(N)=C\\C(=O)/N=C/O",
   "barrier": 1.86,
   "reaction_energy": 0.29,
   "error": 0.03,
   "type": "[1,3] hydrogen shift"
  },
  {
   "product": "CC(=N)C/C(O)=N/C=O",
   "barrier": 2.51,
   "reaction_energy": 0.33,
   "error": 0.03
  },
  {
   "product": "CC(=N)CC(=O)NC=O",
   "barrier": 2.75,
   "reaction_energy": -0.01,
   "error": 0.03,
   "type": "[1,3] hydrogen shift"
  }
 ]
}

* * *

{
 "reactant": "CCC(N)/N=C(\\C)O",
 "reactions_ev": [
  {
   "product": "CCC(N)NC(C)=O",
   "barrier": 1.42,
   "reaction_energy": -0.57,
   "error": 0.03,
   "type": "[1,3] hydrogen shift"
  },
  {
   "product": "C=C.CC(O)/N=C/N",
   "barrier": 2.77,
   "reaction_energy": 1.27,
   "error": 0.02,
   "type": "loss of ethylene"
  }
 ]
}

* * *

{
 "reactant": "N/N=C(\\N)C[C@@H]1C[C@@H]1N",
 "reactions_ev": [
  {
   "product": "CC(C=N)C/C(N)=N/N",
   "barrier": 2.76,
   "reaction_energy": -0.61,
   "error": 0.03
  }
 ]
}

* * *

{
 "reactant": "CC1=C(O)C(C)(Cl)OBO1",
 "reactions_ev": [
  {
   "product": "C[C@@H]1OBO[C@](C)(Cl)C1=O",
   "barrier": 3.0,
   "reaction_energy": -0.2,
   "error": 0.03,
   "type": "[1,3] hydrogen shift"
  },
  {
   "product": "C[C@@H]1OBO[C@@](C)(Cl)C1=O",
   "barrier": 3.05,
   "reaction_energy": -0.21,
   "error": 0.03
  },
  {
   "product": "C=C=C(O)C(C)(Cl)OBO",
   "barrier": 3.82,
   "reaction_energy": 1.41,
   "error": 0.03
  }
 ]
}